Calculated reactions, lowest barriers found (gas phase, no zero-point energy; reactants and products apart; closed-shell steps only; from a machine-learned potential)

Reactions of C=C(C)OOC(Cl)=C=C=NN

| product | barrier (kcal/mol) | reaction energy (kcal/mol) |
|---|---|---|
| CC(=O)CN(N)C#CC(=O)Cl | 4.8 ± 0.8 | -88.4 ± 0.8 |
| CC(=O)CC(=C=NN)C(=O)Cl | 5.5 ± 0.8 | -114.4 ± 0.8 |

Reactions of OCC1(O)NC=CO1

| product | barrier (kcal/mol) | reaction energy (kcal/mol) |
|---|---|---|
| O.OCc1ncco1 | 45.0 ± 0.6 | -3.3 ± 0.6 |
| O=CC/N=C(/O)CO | 69.8 ± 0.6 | -0.1 ± 0.6 |

Reactions of C#CCN=C=CCO

| product | barrier (kcal/mol) | reaction energy (kcal/mol) |
|---|---|---|
| C=C=CC(C#N)CO | 21.2 ± 0.6 | -32.6 ± 0.6 |
| C#CCNC#C.C=O | 49.8 ± 0.6 | +35.1 ± 0.6 |
| C=C1CN1C#CCO | 57.2 ± 0.6 | +22.3 ± 0.6 |
| C#CCN=C=C.C=O | 68.0 ± 0.6 | +19.5 ± 0.6 |

Reactions of C=C(C)C(CF)NC

| product | barrier (kcal/mol) | reaction energy (kcal/mol) |
|---|---|---|
| C=N.CC(C)=CCF | 56.4 ± 0.6 | +17.2 ± 0.6 |
| C=C(C)C(F)CNC | 62.0 ± 0.6 | -0.3 ± 0.6 |
| C=C(C)C([CH-]F)[NH2+]C | 71.4 ± 0.6 | +67.0 ± 0.6 |
| CN[C@@H]1[C@@H](F)C1(C)C | 82.2 ± 2.1 | +8.4 ± 0.6 |
| C[C@@H]1CCN[C@H]1CF | 107.6 ± 0.8 | -15.9 ± 0.6 |

Reactions of CCC(C)COCOC

| product | barrier (kcal/mol) | reaction energy (kcal/mol) |
|---|---|---|
| CCC(C)C=O.COC | 79.0 ± 0.4 | +11.8 ± 0.4 |
| CC(C)C(C)COCO | 104.2 ± 0.4 | -9.8 ± 0.4 |

Reactions of [SiH3]CC1=C=CCON1

| product | barrier (kcal/mol) | reaction energy (kcal/mol) |
|---|---|---|
| C#CC(=N)C[SiH3].C=O | 8.3 ± 0.6 | -34.6 ± 0.6 |

Reactions of C#CC(C)(CC)C(C)=C=O

| product | barrier (kcal/mol) | reaction energy (kcal/mol) |
|---|---|---|
| C=C.C=C=C(C)C(C)=C=O | 55.6 ± 0.4 | +20.8 ± 0.5 |
| CC#COC=C=C(C)CC | 56.8 ± 0.4 | +36.0 ± 0.4 |
| C=C=C(C)CC.C=C=C=O | 60.1 ± 0.4 | +37.8 ± 0.5 |
| C#C[C@@]1(C)CCC(=O)[C@H]1C | 63.1 ± 0.4 | -25.0 ± 0.4 |
| C#CC(=C)CC.CC#CO | 68.7 ± 0.4 | +50.6 ± 0.4 |
| C#CC(=C)CC.CC=C=O | 80.3 ± 2.0 | +21.6 ± 0.4 |

Reactions of BrC1=C=NNC1.NN1C=CCC1

| product | barrier (kcal/mol) | reaction energy (kcal/mol) |
|---|---|---|
| NN1CCCC1c1n[nH]cc1Br | -3.4 ± 0.8 | -109.9 ± 0.8 |